Isomers by computed energy, kJ/mol (gas phase, electronic energies; best shapes found; from a machine-learned potential, ±3 kJ/mol)

O=C/C=C\N=O < O/N=C1\C=CO1 < O=NC1C=CO1 < O=C[C@@H]1[C@H]2ON12
0, 45, 113, 115

---

CC(=O)C1(NC=O)CC(=S)C1 < O=C1CC(O)NC12CC(=S)C2 < C=C(O)C1(NC=O)CC(=S)C1 < C=C(O)/C(CC(C)=S)=N/C=O < O=C1COCNC12CC(=S)C2 < C[C@@]1(O)[C@H]2C(=S)C[C@]21NC=O
0, 41, 50, 67, 90, 94